Calculated relative energies of isomers, kcal/mol (gas phase, electronic energies; best shapes found; ±0.5 kcal/mol)

S=C1CC=CNO1 < S[C@@]12C[C@@H]1C=NO2 < SC1=CC=CNO1 < SC12CC=CN1O2
0, 7, 10, 13

CC(=S)C(Cl)[SiH2]O < CC(=O)S[SiH2]CCl < CC(=O)C(Cl)[SiH2]S < C[C@@]1(O)S[SiH2][C@H]1Cl
0, 3, 6, 15